Computed reactions, easiest found (gas phase, no zero-point energy; reactants and products apart; closed-shell steps only; ±3 kJ/mol)

product, barrier, reaction energy (kJ/mol)

CN1OC(=O)O1.FC1=NNO1
CN1OC(O)(C2(F)N=NO2)O1	175	-4  (addition)
CN1OC(O)(N2N=C(F)O2)O1	196	23  (addition)
CNOC(=O)C(CCl)OC
C=N.COC(CCl)C(=O)O	188	-80
C=O.CNO/C(O)=C\CCl	317	126  (loss of formaldehyde)
CNO/C(O)=C(/CCl)OC	317	105  ([1,3] hydrogen shift)